Addition, calculated barrier (gas phase, no zero-point energy; relative to separate molecules; closed-shell steps only; machine-learned potential, ±0.8 kcal/mol)

barrier in kcal/mol
COC(=O)CS(=O)(=O)Cl.O=CO>>COC(O)(CS(=O)(=O)Cl)OC=O  15
CC1C(=O)N1S.CP1C=CON1>>C[C@@H]1C(=O)N1S[C@@H]1CP(C)NO1  28
C=COC.NC(=O)CS(=O)(=O)Cl>>COC(C)OS(=O)(Cl)=CC(N)=O  34
C#CCCS(=O)(=O)Cl.C#N>>N=CC=C=CCS(=O)(=O)Cl  34
C=CC(=C)C.CC(=O)CCS(=O)(=O)Cl>>C=CC(=C)CC(C)(O)CCS(=O)(=O)Cl  34
CC(=O)CS(=O)(=O)Cl.F>>CC(O)(F)CS(=O)(=O)Cl  35
CSC1C=C1.NC=C=NCCl>>CSC1(C(N)/C=N/CCl)C=C1  36
CCO.N#CCCS(=O)(=O)Cl>>CCOS(=O)(O)(Cl)CCC#N  41
CCO.Nc1ccc(CS(=O)(=O)Cl)cc1>>CCOS(=O)(O)(Cl)Cc1ccc(N)cc1  42
COCCS(=O)(=O)Cl.CS>>COCCS(=O)(O)(Cl)SC  43
NO.O=S(=O)(Cl)C[SiH3]>>NOS(=O)(O)(Cl)C[SiH3]  43
BO.O=S(=O)(Cl)Cc1ccco1>>BOS(=O)(O)(Cl)Cc1ccco1  44
NO.O=S(=O)(Cl)CBr>>O=S(O)(Cl)(CBr)NO  46
C1=CCC=C1.NCCS(=O)(=O)Cl>>NC[C@@H]([C@H]1C=CCC1)S(=O)(=O)Cl  51
C=CC(=C)C.CS(=O)(=O)Cl>>C=CC(C)(C)OS(=C)(=O)Cl  52
Cl.O=S(=O)(Cl)Cc1ccccc1>>O=S(=O)(Cl)C[C@H]1C=C[C@H](Cl)C=C1  52
CCN(O)CN.CS/C(N)=C/O>>CCN(O)CN[C@@H](O)[C@H](N)SC  53
C#N.C=C(C)CS(=O)(=O)Cl>>C=C(C)C=S(=O)(Cl)OC=N  54
C=CCCS(=O)(=O)Cl.C=P>>C=CCC=S(=O)(Cl)OCP  54
O=C(O)CS(=O)(=O)Cl.[N-]=[N+]=N>>[N-]=[N+]=NS(=O)(O)(Cl)CC(=O)O  56
CC(=O)O.O=S(=O)(Cl)CC1CO1>>CC(=O)OS(=O)(O)(Cl)CC1CO1  57
C=C/C=C/OC.COC(=O)CS(=O)(=O)Cl>>C=CC(COC)OS(=O)(Cl)=CC(=O)OC  59
C=CC=C.O=S(=O)(Cl)CF>>C=CCCOS(=O)(Cl)=CF  64
COC1CNO1.OCC1C=CN1>>CO[C@@H]1CN([C@H]2CN[C@@H]2CO)O1  79
C=CC=C.O=S(=O)(Cl)CCCl>>C=C[C@@H](C)[C@H](Cl)CS(=O)(=O)Cl  85